Calculated reactions, lowest barriers found (electronic energies, gas phase; closed-shell steps only; from a machine-learned potential)

# CCS[C@@H](F)[C@@H]1C[C@@H]1CC

| product | barrier (kcal/mol) | reaction energy (kcal/mol) | kind |
|---|---|---|---|
| C=C(CC)CC(F)SCC | 73.2 ± 2.1 | -7.1 ± 0.7 |  |
| CCSC(F)/C=C(/C)CC | 73.3 ± 2.1 | -7.9 ± 0.7 |  |
| CC/C=C(/C)C(F)SCC | 75.9 ± 2.1 | -7.3 ± 0.7 |  |
| C=C(CCC)C(F)SCC | 76.3 ± 2.1 | -7.1 ± 0.7 |  |
| C/C=C/CCC(F)SCC | 76.3 ± 2.1 | -7.3 ± 0.7 |  |
| C/C=C/[C@@H](C)[C@H](F)SCC | 78.9 ± 2.1 | -7.7 ± 0.7 |  |
| CCCC/C=C(\F)SCC | 80.3 ± 2.1 | -7.0 ± 0.7 |  |